[1,3] hydrogen shift, calculated (electronic energies, gas phase; closed-shell steps only; ±0.5 kcal/mol)

barrier, reaction energy in kcal/mol
COCCC=S>>COC/C=C\S  53.6  1.1
CC(C)(C)CC=S>>CC(C)(C)/C=C/S  59.3  0.8
Fc1ccc(CC(=S)Br)cc1>>FC1=CC/C(=C/C(=S)Br)C=C1  85.1  28.3
O=CCS(=O)[O-]>>O=S([O-])/C=C\O  67.8  6.0
CC#CCC(O)=S>>CC#CCC(=O)S  28.9  -3.4
N#CCC([SiH3])=S>>N#C/C=C(\[SiH3])S  52.4  -4.2
NC(=O)CC=S>>N/C(O)=C\C=S  50.0  3.1
COC(=O)C(=S)CCF>>COC(=O)/C(S)=C/CF  59.9  -2.8
CC(=O)NCC(C)=S>>CC(=S)C/N=C(\C)O  47.8  14.6
CC(=S)CC(=O)O>>C/C(S)=C\C(=O)O  51.7  -0.6